Easiest reactions found, calculated (electronic energies, gas phase; products apart)

C=COCC(=C)c1ccc(F)cc1

| product | barrier (kcal/mol) | reaction energy (kcal/mol) |
|---|---|---|
| C=C(CCC=O)c1ccc(F)cc1 | 29.2 ± 0.9 | -18.3 ± 0.9 |
| Fc1ccc(C2=COCCC2)cc1 | 69.8 ± 0.9 | -23.1 ± 0.9 |

C=C(CCl)CO/C=C\Br

| product | barrier (kcal/mol) | reaction energy (kcal/mol) |
|---|---|---|
| C=C(CCl)CC(Br)C=O | 32.7 ± 0.6 | -19.6 ± 0.6 |
| C=C(C)CCl.O=C=CBr | 50.6 ± 0.6 | 8.8 ± 0.6 |
| C=C([CH-]/[O+]=C\CBr)CCl | 57.4 ± 0.7 | 31.8 ± 2.1 |

C=C(C=O)CO/C=C/C(N)=O

| product | barrier (kcal/mol) | reaction energy (kcal/mol) |
|---|---|---|
| C=C(C=O)CC(C=O)C(N)=O | 32.6 ± 0.8 | -15.4 ± 0.8 |
| C=C(C)C=O.NC(=O)C=C=O | 44.8 ± 0.8 | 2.3 ± 0.8 |
| C=C(C=O)CO/C=C/C(=N)O | 49.3 ± 0.8 | 11.2 ± 0.8 |
| C=C(C=O)[CH-]/[O+]=C\CC(N)=O | 58.4 ± 0.8 | 40.9 ± 0.8 |
| C=C(C=O)COC=C=C(N)O | 66.6 ± 0.8 | 39.6 ± 0.8 |
| C=COCC(=C)C=O.N=C=O | 72.5 ± 0.8 | 19.4 ± 0.8 |
| C=C(C=O)COC=C=C=O.N | 78.9 ± 0.8 | 46.1 ± 0.8 |

C#C/C=C/OCC(=C)CC=C

| product | barrier (kcal/mol) | reaction energy (kcal/mol) |
|---|---|---|
| C#CC(C=O)CC(=C)CC=C | 34.3 ± 0.4 | -12.3 ± 0.4 |